Isomers by computed energy, kcal/mol (gas phase, electronic energies; best shapes found)

CC1(C)C[C@]2(O)C[C@H]1OC2=O < C=C(C)[C@H]1C[C@](C)(O)C(=O)O1 < C=C(C)/C=C/C(C)(O)C(=O)O < CC1=CCC(C)(O)C(=O)OC1 < C=C(C)C(CC(C)=O)OC=O < C=C(C)C(=O)CC(C)(O)C=O
0.0, 11.7 ± 0.5, 17.4 ± 0.5, 19.3 ± 0.5, 20.0 ± 0.5, 24.7 ± 0.5

---

C=C1O/C(=N\C)[C@H](F)[C@@H]1C < C=C1O/C(=N\C)[C@H](F)[C@H]1C < C=C1OC(NC)=C(F)C1C < C=C(O)C(C)C(F)=C=NC < C/N=C1\C[C@]2(O)[C@H](C)[C@]12F
0.0, 0.3 ± 0.7, 14.6 ± 0.7, 34.0 ± 0.7, 36.1 ± 0.7

---

C#C[C@H]1OCCS[C@]1(C)F < C=C=CC(C)(F)SCC=O < C#C[C@@H](O)[C@@](C)(F)SC=C < C#C/C(OCCS)=C(/C)F < C#C[C@@H](OC=C)[C@@](C)(F)S < C=C=COCCSC(=C)F < C#CC(OCCS)C(=C)F
0.0, 0.5 ± 0.7, 14.0 ± 0.7, 18.4 ± 0.7, 19.7 ± 0.7, 22.7 ± 0.7, 24.1 ± 0.7

---

N=[NH+]C([S-])SCF < FCSC1NNS1 < N=S1NC1SCF < FCS/C=[NH+]/N[S-]
0.0, 1.9 ± 0.5, 5.2 ± 0.5, 14.3 ± 0.5

---

C/C(CO)=C1\CCO1 < CC1CO/C1=C\CO < C[C@H]1CO[C@]12CCO2
0.0, 1.1 ± 0.3, 1.6 ± 0.3

---

Br[SiH]1CCC1 < Br[SiH2]C1CC1 < BrC1C[SiH2]C1 < C=C[SiH2]CBr < BrC1CC[SiH2]1 < BrCC1C[SiH2]1
0.0, 11.5 ± 0.4, 33.6 ± 0.4, 35.8 ± 0.4, 37.0 ± 0.4, 49.3 ± 0.4